Computed reactions, easiest found (gas phase, no zero-point energy; reactants and products apart; closed-shell steps only)

**C/C=C(/C)C/C=N\CC**

| product | barrier (kcal/mol) | reaction energy (kcal/mol) | kind |
|---|---|---|---|
| C[C@H]1[C@@H](C)CC=N[C@H]1C | 66 ± 2 | -22 ± 1 |  |
| C/C=C(/C)C1C=N1.CC | 91 ± 2 | 38 ± 1 | loss of ethane |

**BC(=C=O)OC.CC1C=NO1**

| product | barrier (kcal/mol) | reaction energy (kcal/mol) | kind |
|---|---|---|---|
| C/C=C/[N+](=O)[BH2-]C(=C=O)OC | 31 ± 1 | -16 ± 1 |  |

**CN1SN1C(N)N=O.FCOC1=CN1**

| product | barrier (kcal/mol) | reaction energy (kcal/mol) | kind |
|---|---|---|---|
| C/N=C\C(=N)OCF.NC(N=O)N=S | 15 ± 2 | -83 ± 1 |  |

**C[C@]1(Cl)C[C@@H](Cl)O[C@@H]1NN**

| product | barrier (kcal/mol) | reaction energy (kcal/mol) | kind |
|---|---|---|---|
| C[C@@](Cl)(/C=N/N)C[C@H](O)Cl | 50 ± 1 | 2 ± 1 |  |
| C[C@H](Cl)C[C@@H](Cl)O/C=N/N | 100 ± 1 | 6 ± 1 |  |

**CC(=O)C(=O)Cc1cccs1**

| product | barrier (kcal/mol) | reaction energy (kcal/mol) | kind |
|---|---|---|---|
| CC1(O)O/C1=C/c1cccs1 | 52 ± 1 | 31 ± 1 |  |
| C=C1OC2(CC=CS2)CC1=O | 63 ± 1 | 19 ± 1 |  |
| CC(=O)C1=C[C@H]2SC=C[C@H]2O1 | 65 ± 1 | 17 ± 1 |  |
| C=C(O)C(=O)Cc1cccs1 | 72 ± 1 | 10 ± 1 | [1,3] hydrogen shift |
| CC(=O)/C(O)=C/c1cccs1 | 73 ± 1 | -4 ± 1 | [1,3] hydrogen shift |
| CC=O.O=C=Cc1cccs1 | 80 ± 1 | 29 ± 1 | loss of acetaldehyde |
| CC(=O)C(=O)CC=C=CC=S | 105 ± 1 | 47 ± 1 |  |
| C=C=CC(=S)CC(=O)C(C)=O | 108 ± 1 | 44 ± 1 |  |

**C=CCCC(=O)C(=O)Cc1ccco1**

| product | barrier (kcal/mol) | reaction energy (kcal/mol) | kind |
|---|---|---|---|
| O=C1CC=CCOC1Cc1ccco1 | 56 ± 1 | 0 ± 1 |  |
| O=C(Cc1ccco1)C1(O)CC=CC1 | 58 ± 1 | -10 ± 1 |  |
| C=CC[C@H]1C(=O)C(=O)C[C@H]2C=C[C@H]1O2 | 88 ± 1 | 55 ± 1 |  |

**CCCC(F)C(=O)C#CC=O**

| product | barrier (kcal/mol) | reaction energy (kcal/mol) | kind |
|---|---|---|---|
| CC/C=C\F.O=C=C=CC=O | 53 ± 1 | 25 ± 1 |  |
| CCCC(F)C(O)=C=C=C=O | 59 ± 1 | 13 ± 1 | [1,5] hydrogen shift |
| C[C@H]1C[C@@H](F)C(=C=O)[C@H]1C=O | 68 ± 1 | -33 ± 1 |  |
| O=CC1=C=C(O)C(F)CCC1 | 74 ± 1 | -7 ± 1 |  |
| CCCC1(F)OC1=C=CC=O | 77 ± 1 | 19 ± 1 |  |

**C=C(B=O)N1BCSC1=O**

| product | barrier (kcal/mol) | reaction energy (kcal/mol) | kind |
|---|---|---|---|
| C=C1B2OBCSC(=O)N21 | 47 ± 1 | 30 ± 1 |  |